Calculated relative energies of isomers, kJ/mol (gas phase, electronic energies; best shapes found; from a machine-learned potential)

| isomer | energy |
|---|---|
| CC(=O)/C=C/C(C)CO | 0 |
| CCC(C=O)/C=C(/C)O | 1 ± 2 |
| C/C(O)=C/CC(C)C=O | 1 ± 2 |
| C/C(O)=C/[C@@H]1[C@@H](C)[C@H]1O | 65 ± 2 |

| isomer | energy |
|---|---|
| C[SiH2]/N=C\C=C\O | 0 |
| [C-]#[N+]CC(O)[SiH2]C | 91 ± 2 |
| C[SiH2][C@@H](O)[C@@H]1C=N1 | 180 ± 2 |
| C[SiH2][C@H]1O[C@@H]2N[C@H]12 | 200 ± 2 |

| isomer | energy |
|---|---|
| C=C(CC/C=N\O)SC | 0 |
| C=CN(O)CC(=C)SC | 80 ± 3 |
| C=C([CH-]/[N+](O)=C/C)SC | 173 ± 3 |

| isomer | energy |
|---|---|
| CN(C)/C(O)=C(\O)N(C)S | 0 |
| CN(S)/C(O)=C(\[O-])[NH+](C)C | 66 ± 3 |
| CN(C)/C(O)=C(\[O-])[NH+](C)S | 117 ± 3 |

| isomer | energy |
|---|---|
| CC1=C(C)[C@@H](C=O)[C@H](C)C1 | 0 |
| C/C=C(\C=O)C(C)=C(C)C | 77 ± 2 |
| C=C(C)/C(C)=C(/C=O)CC | 78 ± 2 |
| C=C/C(=C\O)C(C)=C(C)C | 108 ± 2 |

| isomer | energy |
|---|---|
| CCC1=NCCCC1S | 0 |
| C/C=C1/NCCCC1S | 16 ± 3 |
| C=CCC(S)C(=N)CC | 65 ± 3 |
| C=CCC(S)/C(N)=C\C | 88 ± 3 |
| C/C=C1/[NH2+]CCC[C-]1S | 247 ± 3 |

| isomer | energy |
|---|---|
| CSC(F)C(C)=N | 0 |
| C=C(SC)C(N)F | 0 |
| CS[C@@]1(C)N[C@@H]1F | 63 ± 2 |
| CS/C(C)=[NH+]/[CH-]F | 172 ± 2 |

| isomer | energy |
|---|---|
| C[C@@H]1CCSC[C@@H]1N | 0 |
| CSCCC(C)C=N | 76 ± 2 |
| CCCCSCC=N | 82 ± 2 |

| isomer | energy |
|---|---|
| C[C@@H]1SC[C@H](O)C=C1[C@@H](C)O | 0 |
| CS[C@@H](C)/C(=C\C=O)[C@@H](C)O | 50 ± 3 |
| C/C=C(/C=C(/O)CS)C(C)O | 71 ± 3 |
| C/C=C(/C[C@@H](O)C=S)[C@@H](C)O | 76 ± 3 |
| CC/C(=C\[C@@H](O)C=S)[C@@H](C)O | 84 ± 3 |

| isomer | energy |
|---|---|
| OCC1(O)CC=CP1O | 0 |
| O=C(CO)CC/C=P\O | 26 ± 3 |
| C/C=C\P(O)C(=O)CO | 41 ± 3 |
| C=CCP(O)C(=O)CO | 43 ± 3 |
| OC[C@@]1(O)CC[C@H]2OP21 | 60 ± 3 |
| OC[C@@]1(O)CC[C@@H]2OP21 | 66 ± 3 |
| C=CCC(O)(CO)P=O | 83 ± 3 |